[1,2] hydrogen shift, calculated barrier and reaction energy (gas phase, no zero-point energy; closed-shell steps only)

barrier, reaction energy in kcal/mol
NC1=CC(N)C(=O)C1>>NC1=CC(=[NH2+])C([O-])C1  40.1 ± 0.6  +25.3 ± 0.6
CC1=C(CS)C(=S)SC1>>CC1C=[S+]C([S-])=C1CS  52.4 ± 0.6  +41.7 ± 2.1
C=C1CC2=C1P(Br)ON2>>C=C1CC2[N-]O[P+](Br)=C12  58.1 ± 0.7  +39.9 ± 2.1
FC(F)(F)O/C=C\Cl>>FC(F)(F)O[C]CCl  63.3 ± 0.6  +46.5 ± 0.6
CC(=O)Oc1c[nH+]c(C)o1>>CC(=O)OC1=[O+]C(C)=NC1  63.3 ± 0.7  +17.9 ± 0.7
C=C(N)C(=O)C1CN1>>C=C(N)C(=O)C1[CH-][NH2+]1  71.8 ± 0.6  +50.0 ± 0.6